Easiest reactions found, calculated (electronic energies, gas phase; relative to separate molecules)

CC(=S)PCS.NC/C=N\F
* C=C(PCS)SC(CN)NF, energy change -19 ± 3 kJ/mol   activation energy 116 ± 3 kJ/mol  (addition)
* CC(F)(PCS)S/N=C\CN, energy change -195 ± 3 kJ/mol   activation energy 199 ± 9 kJ/mol